Isomers by computed energy, kcal/mol (gas phase, electronic energies; best shapes found; from a machine-learned potential, ±0.8 kcal/mol)

| isomer | energy |
|---|---|
| CCC1(C(C)(C)N)NN=CO1 | 0.0 |
| CCC1(C(C)(C)N)N=NCO1 | 4.6 |
| CCC1(C(C)(C)N)[N-][NH+]=CO1 | 29.1 |
| C/C=C(/N=N\CO)C(C)(C)N | 36.7 |

| isomer | energy |
|---|---|
| CO[C@@]1(Cl)S[C@@H]1C | 0.0 |
| C=CC(S)(Cl)OC | 5.2 |
| COC/C=C(/S)Cl | 9.0 |